Calculated reaction energies (electronic energies, gas phase; relative to separate molecules; products apart, ions in contact; closed-shell steps only)

Reactant: O=C(F)C1(O)NCCO1
Product: O=C(F)C(=O)NCCO
Reaction energy: -0.32 ± 0.03 eV

Reactant: O=C(F)C1(O)NCCO1
Product: F.OC1=NCCO1.[C-]#[O+]
Reaction energy: 0.55 ± 0.03 eV

Reactant: O=C(F)C1(O)NCCO1
Product: O.O=C(F)C1=NCCO1
Reaction energy: 0.47 ± 0.03 eV

Reactant: O=C(F)C1(O)NCCO1
Product: O=C(F)/C(O)=N/CCO
Reaction energy: 0.19 ± 0.03 eV


Reactant: O/N=C1/[C@H]2C(CS)=CN[C@@H]12
Product: O[N-]c1c[nH+]cc(CS)c1
Reaction energy: -1.27 ± 0.03 eV

Reactant: O/N=C1/[C@H]2C(CS)=CN[C@@H]12
Product: SCc1cc[nH]c1.[C-]#[N+]O
Reaction energy: 0.17 ± 0.03 eV

Reactant: O/N=C1/[C@H]2C(CS)=CN[C@@H]12
Product: [O-]/[NH+]=C1/[C@H]2C(CS)=CN[C@@H]12
Reaction energy: 0.54 ± 0.03 eV

Reactant: O/N=C1/[C@H]2C(CS)=CN[C@@H]12
Product: O=N[C@]12[C@@H]3NC[C@@]1(CS)[C@@H]32
Reaction energy: 1.01 ± 0.03 eV


Reactant: BCO/C(=C/C)CCC
Product: BC(CC)/C(=C\C)OC
Reaction energy: 0.00 ± 0.03 eV

Reactant: BCO/C(=C/C)CCC
Product: BCOC(=C)CC.C=C
Reaction energy: 1.08 ± 0.03 eV

Reactant: BCO/C(=C/C)CCC
Product: BCOC(=C)C=C.CC
Reaction energy: 0.89 ± 0.03 eV

Reactant: BCO/C(=C/C)CCC
Product: BCO.CC=C=CCC
Reaction energy: 1.38 ± 0.03 eV


Reactant: COOC(=O)OC1=NC1
Product: COOC(=O)OCC#N
Reaction energy: -1.75 ± 0.03 eV

Reactant: COOC(=O)OC1=NC1
Product: C=O.O=C(O)OC1=NC1
Reaction energy: -2.20 ± 0.03 eV

Reactant: COOC(=O)OC1=NC1
Product: C=[N+]=C=O.C[O-].O=C=O
Reaction energy: -1.53 ± 0.09 eV

Reactant: COOC(=O)OC1=NC1
Product: O=C(OCO)OC1=NC1
Reaction energy: -2.94 ± 0.03 eV

Reactant: COOC(=O)OC1=NC1
Product: C=C=NOC(=O)OOC
Reaction energy: 0.82 ± 0.03 eV


Reactant: CNC(C)C(C)=C=C[SiH3]
Product: C/C=N/C.CC#CC[SiH3]
Reaction energy: 0.74 ± 0.03 eV

Reactant: CNC(C)C(C)=C=C[SiH3]
Product: C/C=C(C)\C=C/[SiH3].C=N
Reaction energy: 0.37 ± 0.03 eV

Reactant: CNC(C)C(C)=C=C[SiH3]
Product: CN[C@@H](C)[C@@H](C)C1=C[SiH2]1
Reaction energy: 0.25 ± 0.03 eV

Reactant: CNC(C)C(C)=C=C[SiH3]
Product: C=CC(C)=C=C[SiH3].CN
Reaction energy: 0.74 ± 0.03 eV

Reactant: CNC(C)C(C)=C=C[SiH3]
Product: C/C=N/C.CC=C=C[SiH3]
Reaction energy: 0.75 ± 0.03 eV

Reactant: CNC(C)C(C)=C=C[SiH3]
Product: C#CC(=C)C(C)NC.[SiH4]
Reaction energy: 1.49 ± 0.03 eV

Reactant: CNC(C)C(C)=C=C[SiH3]
Product: CC1=C[C@@H]([SiH3])N(C)[C@H]1C
Reaction energy: -0.91 ± 0.03 eV

Reactant: CNC(C)C(C)=C=C[SiH3]
Product: CC1=C[C@@H]([SiH3])N(C)[C@@H]1C
Reaction energy: -0.84 ± 0.03 eV


Reactant: C=C1CCCC(=S)C1C
Product: C=C1CCCC(S)=C1C
Reaction energy: -0.13 ± 0.03 eV

Reactant: C=C1CCCC(=S)C1C
Product: C/C=C(\C)CCC=C=S
Reaction energy: 1.08 ± 0.03 eV

Reactant: C=C1CCCC(=S)C1C
Product: C=CCC(=C)C(C)C=S
Reaction energy: 1.17 ± 0.03 eV

Reactant: C=C1CCCC(=S)C1C
Product: C=CC(=C)CCCC=S
Reaction energy: 1.05 ± 0.03 eV

Reactant: C=C1CCCC(=S)C1C
Product: C[C@@]12C[C@@H]1CCCC2=S
Reaction energy: 0.22 ± 0.03 eV


Reactant: C=NBC(C)=O.CC1(N)CS1
Product: C=N[BH-](SC(=[NH2+])CC)C(C)=O
Reaction energy: -1.30 ± 0.03 eV


Reactant: CC1=NC(=O)C(=O)O1
Product: CC(=O)N=C=O.[C-]#[O+]
Reaction energy: -0.03 ± 0.02 eV

Reactant: CC1=NC(=O)C(=O)O1
Product: CC#N.O=C=O.[C-]#[O+]
Reaction energy: -0.43 ± 0.02 eV

Reactant: CC1=NC(=O)C(=O)O1
Product: C=C1NC(=O)C(=O)O1
Reaction energy: 0.03 ± 0.02 eV


Reactant: CC(C=N)OCO
Product: C[C@@H]1OCO[C@@H]1N
Reaction energy: -0.41 ± 0.02 eV

Reactant: CC(C=N)OCO
Product: C=O.CC(O)C=N
Reaction energy: 0.64 ± 0.02 eV

Reactant: CC(C=N)OCO
Product: C/C=C/N.O=CO
Reaction energy: -0.32 ± 0.02 eV

Reactant: CC(C=N)OCO
Product: C[C@@H]1OCO[C@H]1N
Reaction energy: -0.44 ± 0.02 eV

Reactant: CC(C=N)OCO
Product: C/C=C\N.O=CO
Reaction energy: -0.33 ± 0.02 eV

Reactant: CC(C=N)OCO
Product: C=N.C=O.CC=O
Reaction energy: 1.54 ± 0.02 eV

Reactant: CC(C=N)OCO
Product: CC=C=N.OCO
Reaction energy: 0.97 ± 0.02 eV


Reactant: C/C=C(\C)C(S)(CC)CO
Product: C=C.CC/C(C)=C(/S)CO
Reaction energy: 1.13 ± 0.03 eV

Reactant: C/C=C(\C)C(S)(CC)CO
Product: C/C=C(\C)C(=S)CO.CC
Reaction energy: 0.72 ± 0.03 eV

Reactant: C/C=C(\C)C(S)(CC)CO
Product: CC[C@@]1(S)CO[C@H](C)[C@H]1C
Reaction energy: -0.46 ± 0.03 eV

Reactant: C/C=C(\C)C(S)(CC)CO
Product: CC[C@@](S)(CO)[C@H]1C[C@@H]1C
Reaction energy: 0.27 ± 0.03 eV

Reactant: C/C=C(\C)C(S)(CC)CO
Product: C/C=C(\C)C(C)(CO)CS
Reaction energy: 0.03 ± 0.03 eV


Reactant: C[Si@@H]1CC[C@@](P)(Cl)C1
Product: C[SiH]1CCC(=P)C1.Cl
Reaction energy: 0.69 ± 0.02 eV

Reactant: C[Si@@H]1CC[C@@](P)(Cl)C1
Product: C[SiH](C)CCC(=P)Cl
Reaction energy: 0.56 ± 0.02 eV

Reactant: C[Si@@H]1CC[C@@](P)(Cl)C1
Product: CC[SiH](C)CC(=P)Cl
Reaction energy: 0.58 ± 0.02 eV


Reactant: FP1CN1.N#COC(N)=O
Product: N#COC1(N)NCP(F)O1
Reaction energy: -1.28 ± 0.03 eV

Reactant: FP1CN1.N#COC(N)=O
Product: N#COC(N)(O)N1CP1F
Reaction energy: 0.01 ± 0.03 eV

Reactant: FP1CN1.N#COC(N)=O
Product: N=C(OC(N)=O)N1CP1F
Reaction energy: -1.30 ± 0.03 eV